Calculated barriers for different R in [R]C=CN(C)C with hydroxide (addition) (gas phase, electronic energies; relative to the pair in contact; lowest routes found)

R = 4-nitrophenyl: CN(C)/C=C/c1ccc([N+](=O)[O-])cc1.[OH-] → C[N+](C)=CC(O)c1ccc(N([O-])[O-])cc1

barrier, reaction energy (kcal/mol)
4-nitrophenyl: 30.3 ± 2.3, 22.1 ± 2.3
phenyl: 29.9 ± 0.8, 22.6 ± 0.8
H: 25.4 ± 0.4, 18.8 ± 0.4
isopropyl: 27.4 ± 0.7, 16.2 ± 2.1
ethynyl: 22.9 ± 0.6, 19.4 ± 0.6
trifluoromethyl: 24.0 ± 0.8, 16.8 ± 0.7
oxiranyl: 25.2 ± 0.7, 19.8 ± 0.6